Easiest reactions found, calculated (gas phase, electronic energies; products apart)

{"reactant": "C[C@H](N)[C@]1(F)CBCO[C@@H]1N", "reactions_kj_mol": [{"product": "C=C([C@@H](N)OCBF)[C@H](C)N", "barrier": 52, "reaction_energy": -77, "error": 3}, {"product": "CC(N)C1=C(N)OCBC1.F", "barrier": 249, "reaction_energy": 38, "error": 3, "type": "loss of hydrogen fluoride"}, {"product": "C.N=C[C@]1(F)CBCO[C@@H]1N", "barrier": 358, "reaction_energy": 77, "error": 9, "type": "loss of methane"}, {"product": "CC1[NH2+][BH-](COC=N)CC1F", "barrier": 406, "reaction_energy": -95, "error": 4}]}

* * *

{"reactant": "CCOCNC(C)=O", "reactions_kj_mol": [{"product": "CCOC/N=C(\\C)O", "barrier": 202, "reaction_energy": 62, "error": 2, "type": "[1,3] hydrogen shift"}, {"product": "C=NC(C)=O.CCO", "barrier": 235, "reaction_energy": 119, "error": 2, "type": "loss of ethanol"}, {"product": "CCOCOC(C)=N", "barrier": 264, "reaction_energy": 67, "error": 2, "type": "[1,3] shift of a group"}, {"product": "C=N.CCOC(C)=O", "barrier": 290, "reaction_energy": 78, "error": 2}, {"product": "C=C(O)NCOCC", "barrier": 290, "reaction_energy": 110, "error": 2, "type": "[1,3] hydrogen shift"}, {"product": "C.CCOCN=C=O", "barrier": 365, "reaction_energy": 70, "error": 2, "type": "loss of methane"}, {"product": "CCO[C@H]1N[C@]1(C)O", "barrier": 369, "reaction_energy": 144, "error": 9}]}

* * *

{"reactant": "CC1OC(C)(C)S1", "reactions_kj_mol": [{"product": "CC(C)=S.CC=O", "barrier": 152, "reaction_energy": 37, "error": 2, "type": "retro-[2+2] cycloaddition"}, {"product": "CC(C)=O.CC=S", "barrier": 156, "reaction_energy": 30, "error": 2, "type": "retro-[2+2] cycloaddition"}]}

* * *

{"reactant": "CC=C=C1CC(Cl)C1=S", "reactions_kj_mol": [{"product": "CC1=CC2=C(S1)C(Cl)C2", "barrier": 176, "reaction_energy": -130, "error": 3}, {"product": "CC=C=C1CC(Cl)=C1S", "barrier": 241, "reaction_energy": 19, "error": 3}, {"product": "C=CC#CCC(Cl)C=S", "barrier": 270, "reaction_energy": 10, "error": 9}, {"product": "CC=C=C1C=CC1=S.Cl", "barrier": 278, "reaction_energy": 84, "error": 3, "type": "loss of hydrogen chloride"}, {"product": "C=CC#CC(=S)C(C)Cl", "barrier": 282, "reaction_energy": -15, "error": 9}]}